Computed reactions and their energies (electronic energies, gas phase; relative to separate molecules; ±3 kJ/mol)

product, reaction energy (kJ/mol)

Reactions of C[Si]1=[NH+][CH-]C1.N/N=C/C=O
C=C/[NH+]=[Si](/C)N(N)/C=C\[O-]	-105
NN(/C=C\O)C[Si]1=[NH+][CH-]C1	18